Computed reactions, easiest found (gas phase, electronic energies; reactants and products apart; closed-shell steps only)

reaction, barrier, reaction energy (kJ/mol)
CC(C)(C)CF.CC/C=N/C=O>>CCC(CC(C)(C)CF)/N=C\O  193 ± 4  -50 ± 4
CC(C)(C)CF.CC/C=N/C=O>>CCC/N=C\OCC(C)(C)CF  272 ± 4  4 ± 4
CC(C)(C)CF.CC/C=N/C=O>>C=O.CC/C=N\CC(C)(C)CF  383 ± 4  72 ± 4
O=C(Cl)C1=NC(=S)COC1>>O=C(Cl)C1=COCC(S)=N1  216 ± 3  -39 ± 3
O=C(Cl)C1=NC(=S)COC1>>O=C(Cl)[C@@H]1CO[C@@H]2SC2=N1  243 ± 3  82 ± 3
O=C(Cl)C1=NC(=S)COC1>>O/C(Cl)=C1\C=[O+]CC([S-])=N1  251 ± 3  130 ± 9
O=C(Cl)C1=NC(=S)COC1>>O=C(Cl)C1=NC(S)=COC1  254 ± 3  -11 ± 3
NC(CO)COCF>>C=C(N)CO.OCF  289 ± 2  51 ± 2
NC(CO)COCF>>[NH3+]C([CH-]OCF)CO  298 ± 3  241 ± 2
NC(CO)COCF>>C=C(N)COCF.O  318 ± 2  25 ± 2
NC(CO)COCF>>CO.N=CCOCF  339 ± 9  105 ± 2
NC(CO)COCF>>CF.NC(C=O)CO  379 ± 2  42 ± 2